Calculated relative energies of isomers, kcal/mol (electronic energies, gas phase; best shapes found; from a machine-learned potential, ±0.6 kcal/mol)

C=C(ON)C(=S)NC  0.0
C/N=C1\SC1(C)ON  16.0
C=C(ON)/C(S)=N\C  17.1